Computed reactions, easiest found (gas phase, no zero-point energy; relative to separate molecules; machine-learned potential)

product, barrier, reaction energy (kcal/mol)

C=CN(C)C.COC(=O)CC#N
COC(=O)C=C=NC(C)N(C)C	21.3 ± 0.8	-1.6 ± 0.8  (addition)
CO/C(=C/C#N)OCCN(C)C	51.4 ± 0.8	+10.1 ± 0.8  (addition)


C=CN(C)C.COC(=O)CCCl
CO/C(=C\CCl)OC(C)N(C)C	31.9 ± 0.8	+10.2 ± 0.8  (addition)
COCC(C(=O)CCCl)N(C)C	71.7 ± 0.8	+2.9 ± 0.8
COC(=O)C(CCl)CCN(C)C	84.5 ± 1.0	-19.3 ± 0.8  (addition)


CC(=O)O.COC(C)=O
COC(C)(O)OC(C)=O	15.1 ± 0.4	+3.3 ± 0.4  (addition)
COC(C)(O)CC(=O)O	69.4 ± 0.4	+1.2 ± 0.4  (addition)


C#CCOC(C)=O.CC(=O)O
C=C(COC(C)=O)OC(C)=O	29.6 ± 0.4	-28.8 ± 0.5  (addition)
CC(=O)OC=C=CC(C)(O)O	43.0 ± 0.4	+0.8 ± 0.4  (addition)
C#CCOC(C)(O)OC(=C)O	46.1 ± 0.5	+33.2 ± 0.5  (addition)


CC(=O)O.COC(=O)Cc1cccs1
COC(=O)C[C@@H]1SC=C[C@H]1OC(C)=O	40.3 ± 1.0	+2.9 ± 1.0  (addition)
COC(=O)CC1(OC(C)=O)CC=CS1	41.2 ± 1.0	+5.3 ± 1.0  (addition)


CC(=O)O.CC(=O)OCc1ccncc1
C=C(O)OC(C)(O)OCc1ccncc1	47.5 ± 1.1	+30.7 ± 1.1  (addition)
CC(=O)OCC1(OC(C)=O)C=CN=CC1	49.8 ± 1.1	+17.7 ± 1.1  (addition)